Easiest reactions found, calculated (gas phase, electronic energies; reactants and products apart; closed-shell steps only; machine-learned potential)

Reactant: C=C=C(N)P1COC1
Product: C1=PCO1.CC#CN
Reaction energy: +95 ± 2 kJ/mol
Barrier: 178 ± 3 kJ/mol

Reactant: C=C=C(N)P1COC1
Product: C=CC(N)=P1=COC1
Reaction energy: +101 ± 9 kJ/mol
Barrier: 193 ± 9 kJ/mol

Reactant: C=C=C(N)P1COC1
Product: C=C=C(N)P=C.C=O
Reaction energy: +49 ± 2 kJ/mol
Barrier: 237 ± 9 kJ/mol

Reactant: C=C=C(N)P1COC1
Product: C#C/C(N)=P\COC
Reaction energy: +11 ± 2 kJ/mol
Barrier: 245 ± 9 kJ/mol

Reactant: C=C=C(N)P1COC1
Product: C#C/C(N)=P/COC
Reaction energy: -4 ± 2 kJ/mol
Barrier: 278 ± 2 kJ/mol

* * *

Reactant: CCCC(C)(C#N)SC
Product: C=S.CCCC(C)=C=N
Reaction energy: +219 ± 3 kJ/mol
Barrier: 231 ± 3 kJ/mol

Reactant: CCCC(C)(C#N)SC
Product: C=CC.CSC(C)=C=N
Reaction energy: +207 ± 3 kJ/mol
Barrier: 293 ± 3 kJ/mol

Reactant: CCCC(C)(C#N)SC
Product: CS[C@]1(C)C[C@H](C)C1=N
Reaction energy: +70 ± 3 kJ/mol
Barrier: 435 ± 3 kJ/mol

* * *

Reactant: C/N=C(\C)[C@](S)(Cl)C[C@H](O)S
Product: C/[NH+]=C(\C)[C@]([S-])(Cl)C[C@H](O)S
Reaction energy: +22 ± 3 kJ/mol
Barrier: 54 ± 3 kJ/mol

Reactant: C/N=C(\C)[C@](S)(Cl)C[C@H](O)S
Product: C/N=C(\C)[C-](CC(O)S)[SH+]Cl
Reaction energy: +98 ± 3 kJ/mol
Barrier: 165 ± 3 kJ/mol

Reactant: C/N=C(\C)[C@](S)(Cl)C[C@H](O)S
Product: C/N=C(\C)C(S)(Cl)CC=S.O
Reaction energy: +49 ± 3 kJ/mol
Barrier: 175 ± 3 kJ/mol

Reactant: C/N=C(\C)[C@](S)(Cl)C[C@H](O)S
Product: C/N=C(\C)C(=S)CC(O)S.Cl
Reaction energy: +31 ± 3 kJ/mol
Barrier: 201 ± 3 kJ/mol

Reactant: C/N=C(\C)[C@](S)(Cl)C[C@H](O)S
Product: C/N=C(\C)C(S)(Cl)CC=O.S
Reaction energy: +36 ± 3 kJ/mol
Barrier: 214 ± 3 kJ/mol

* * *

Reactant: C=CC(=O)C1(CF)CCN1C
Product: C=C/C(O)=C(\CF)CCN=C
Reaction energy: -24 ± 3 kJ/mol
Barrier: 193 ± 3 kJ/mol

Reactant: C=CC(=O)C1(CF)CCN1C
Product: C=CC(=O)C(=C)CF.C=NC
Reaction energy: +67 ± 3 kJ/mol
Barrier: 217 ± 9 kJ/mol

Reactant: C=CC(=O)C1(CF)CCN1C
Product: CC=C=O.CN1CC=C1CF
Reaction energy: +138 ± 3 kJ/mol
Barrier: 290 ± 3 kJ/mol

Reactant: C=CC(=O)C1(CF)CCN1C
Product: C=C=C(O)C1(CF)CCN1C
Reaction energy: +102 ± 3 kJ/mol
Barrier: 308 ± 3 kJ/mol

* * *

Reactant: C#CC(N)C(=N)CNC=C
Product: CC1C=C=C(N)C(=N)CN1
Reaction energy: -43 ± 3 kJ/mol
Barrier: 236 ± 9 kJ/mol

Reactant: C#CC(N)C(=N)CNC=C
Product: C#C[C@H](N)C1=N[C@@H](C)NC1
Reaction energy: -55 ± 3 kJ/mol
Barrier: 268 ± 3 kJ/mol

Reactant: C#CC(N)C(=N)CNC=C
Product: C#CC(N)C(=N)C/N=C/C
Reaction energy: -12 ± 3 kJ/mol
Barrier: 277 ± 3 kJ/mol

Reactant: C#CC(N)C(=N)CNC=C
Product: C=CNCC(=N)C1NC1=C
Reaction energy: +22 ± 3 kJ/mol
Barrier: 404 ± 3 kJ/mol

* * *

Reactant: C=C(N)C1NS1.O=C1OSC2=C1N2
Product: N[C@]1([C@@H]2NS2)C[C@@]23N[C@]12SOC3=O
Reaction energy: -288 ± 4 kJ/mol
Barrier: 46 ± 4 kJ/mol

* * *

Reactant: C[C@H]1C(=O)[C@H]1F.S=C1OCCO1
Product: CC1=C(OC2(S)OCCO2)C1F
Reaction energy: +6 ± 4 kJ/mol
Barrier: 140 ± 4 kJ/mol

Reactant: C[C@H]1C(=O)[C@H]1F.S=C1OCCO1
Product: CC1C(F)=C1OC1(S)OCCO1
Reaction energy: +86 ± 4 kJ/mol
Barrier: 192 ± 4 kJ/mol

* * *

Reactant: C[C@]12N=NC[C@H](CO1)O2
Product: C=CCOC(C)=O.N#N
Reaction energy: -224 ± 3 kJ/mol
Barrier: 127 ± 4 kJ/mol

Reactant: C[C@]12N=NC[C@H](CO1)O2
Product: CC1=NNCC(C=O)O1
Reaction energy: -33 ± 3 kJ/mol
Barrier: 235 ± 3 kJ/mol

Reactant: C[C@]12N=NC[C@H](CO1)O2
Product: CC1=NN=CC(CO)O1
Reaction energy: -5 ± 3 kJ/mol
Barrier: 255 ± 3 kJ/mol

Reactant: C[C@]12N=NC[C@H](CO1)O2
Product: C=C1OCC(CN=N)O1
Reaction energy: +68 ± 3 kJ/mol
Barrier: 268 ± 3 kJ/mol

Reactant: C[C@]12N=NC[C@H](CO1)O2
Product: CC1=NN=CC(O)CO1
Reaction energy: +23 ± 3 kJ/mol
Barrier: 284 ± 3 kJ/mol

Reactant: C[C@]12N=NC[C@H](CO1)O2
Product: C=C1N=NCC(CO)O1
Reaction energy: +64 ± 3 kJ/mol
Barrier: 292 ± 3 kJ/mol